Computed reactions and barriers (gas phase, no zero-point energy; from a machine-learned potential, ±0.3 kcal/mol)

C#CC1=C[O:1][CH:2]1O>>C#C/C(C=[O:1])=[CH:2]\O
broken O1–C2
barrier 13.3 kcal/mol; ΔE = -25.8 kcal/mol

C#CC1=C[O:1][CH:2]1O>>C#C/C(C=[O:1])=[CH:2]/O
broken O1–C2
barrier 23.9 kcal/mol; ΔE = -30.3 kcal/mol